Calculated reactions (electronic energies, gas phase; relative to separate molecules; from a machine-learned potential)

Reactant: C=C(C)/C(=C/O)CP
Product: CC1=C(CP)C(O)C1
Barrier: 38.5 ± 0.6 kcal/mol

Reactant: C=C(C)/C(=C/O)CP
Product: C=C(C)C(=C)C=O.P
Barrier: 51.9 ± 0.6 kcal/mol

Reactant: C=C(C)/C(=C/O)CP
Product: C=P.CC(C)=C=CO
Barrier: 58.2 ± 0.6 kcal/mol

Reactant: C=C(C)/C(=C/O)CP
Product: C=C(C)C1(CO)CP1
Barrier: 58.4 ± 2.1 kcal/mol

Reactant: C=C(C)/C(=C/O)CP
Product: C=C(C)C(C=O)CP
Barrier: 68.1 ± 0.6 kcal/mol

Reactant: C=C(C)/C(=C/O)CP
Product: CC1CPC/C1=C\O
Barrier: 84.0 ± 0.6 kcal/mol

* * *

Reactant: BrC1C=CS1.N/C(F)=C/C=S
Product: N[C@@]1(F)C=CS[C@H]2[C@H](Br)S[C@H]21
Barrier: 16.9 ± 0.8 kcal/mol

Reactant: BrC1C=CS1.N/C(F)=C/C=S
Product: N=C(F)[C@@H](C=S)[C@@H]1C[C@@H](Br)S1
Barrier: 28.7 ± 0.8 kcal/mol

Reactant: BrC1C=CS1.N/C(F)=C/C=S
Product: N=C(F)[C@@H](C=S)[C@H]1CS[C@@H]1Br
Barrier: 32.9 ± 0.8 kcal/mol

Reactant: BrC1C=CS1.N/C(F)=C/C=S
Product: N[C@@](F)(/C=C\S)C1=C[C@H](Br)S1
Barrier: 34.5 ± 0.8 kcal/mol

Reactant: BrC1C=CS1.N/C(F)=C/C=S
Product: N/C(F)=C/[C@@H](S)[C@@H]1C=C(Br)S1
Barrier: 34.9 ± 0.8 kcal/mol

* * *

Reactant: CC1(Cl)NOCC=C1O
Product: CC1=NOCC=C1O.Cl
Barrier: 25.2 ± 0.6 kcal/mol

Reactant: CC1(Cl)NOCC=C1O
Product: CC1(Cl)NOCCC1=O
Barrier: 66.6 ± 0.7 kcal/mol

Reactant: CC1(Cl)NOCC=C1O
Product: CC(Cl)NOCC=C=O
Barrier: 98.0 ± 0.7 kcal/mol